[1,5] shift of a group: 12 computed examples (gas phase, electronic energies; closed-shell steps only)

barrier, reaction energy in kcal/mol
- CON(N)C(C)=C=C=C=O → COC(=O)C#C/C(C)=N/N: 34.4 ± 0.7, -64.5 ± 0.7
- CC1C=NC(Cl)=C1C#N → CC1C=C(C#N)C(Cl)=N1: 37.1 ± 0.6, -3.1 ± 0.6
- C=C(O)/C(C)=C1\NC1C → C/C=C1/NCC(O)=C1C: 39.3 ± 2.1, -30.5 ± 0.6
- O=C1CN=C(F)C1=S → C=N/C(F)=C1/SC1=O: 41.8 ± 0.6, +28.8 ± 0.6
- CC1=C(C)C(O)C=C1S → CC1=CC(O)C(S)=C1C: 51.6 ± 0.6, -1.9 ± 0.6
- C=N/C(S)=C(\OC)C(S)OC → CC/N=C(/S)C(=O)C(S)OC: 52.5 ± 0.8, -23.0 ± 0.8
- CSc1cc(C)[nH]n1 → C/C([NH-])=C/C1=N[S+]1C: 69.7 ± 0.6, +56.9 ± 0.6
- CSc1cc[nH]n1 → C[S+]1N=C1/C=C\[NH-]: 70.1 ± 0.6, +57.8 ± 0.5
- CC(=O)C1=C(CN)CC=N1 → C=C1CC(N)N=C1C(C)=O: 72.2 ± 0.7, -1.3 ± 0.7
- CCSC(C)=C=C=O → CCOC#CC(C)=S: 78.4 ± 0.7, +26.0 ± 0.6
- C#CC#CC1=CCO1 → C1=C=C=COCC=C=1: 83.7 ± 0.4, +43.4 ± 0.5
- CS(=O)c1cc([SiH3])n[nH]1 → C[S+](O[SiH3])c1c[c-]n[nH]1: 97.4 ± 0.6, +67.5 ± 0.6